Reactions found by calculation (electronic energies, gas phase; products apart; ±0.8 kcal/mol)

reactant: CC/C(=[CH:1]/OC)[NH:2][O:3][CH3:4]
product: CCC([CH2:1]OC)=[NH:2].[O:3]=[CH2:4]
bonds: broken N2-O3, C4-H5; formed C1-H5
barrier: 26.9 kcal/mol
reaction energy: -26.2 kcal/mol

reactant: CCC/C=C(CC)/C(C)=[N:1]/[SH:2]
product: CCC/C=C(CC)/C(C)=[NH+:1]/[S-:2]
bonds: broken S2-H3; formed N1-H3
barrier: 52.7 kcal/mol
reaction energy: 3.4 kcal/mol

reactant: CCC(/C(C)=[N:3]/S)=[CH:2]\C[CH2:1]C
product: CC/C(=C(\C)[NH:3]S)[C@@H:2]1C[C@@H:1]1C
bonds: broken C1-H4; formed C1-C2, N3-H4
barrier: 62.5 kcal/mol
reaction energy: 17.1 kcal/mol